Lowest calculated barriers found (gas phase, electronic energies; relative to separate molecules; products apart, ions in contact; closed-shell steps only)

CCl.Oc1ccccc1
→ Cc1ccc(O)cc1.Cl: activation energy 295 ± 3 kJ/mol; ΔE = -33 ± 3 kJ/mol
→ OC1(CCl)C=CCC=C1: activation energy 300 ± 3 kJ/mol; ΔE = 49 ± 3 kJ/mol  (addition)
→ OC1=CC(CCl)C=CC1: activation energy 317 ± 3 kJ/mol; ΔE = 35 ± 3 kJ/mol  (addition)
→ OC1=CCC=CC1CCl: activation energy 322 ± 3 kJ/mol; ΔE = 38 ± 3 kJ/mol  (addition)
→ O[C@@H]1C=C[C@@H](CCl)C=C1: activation energy 333 ± 3 kJ/mol; ΔE = 58 ± 3 kJ/mol  (addition)

CCN[C@]1(C)OC[C@H](S)[Si@H]1S
→ CC[NH2+][C@]1(C)OC[C@H](S)[Si-]1S: activation energy 216 ± 3 kJ/mol; ΔE = 108 ± 3 kJ/mol  ([1,3] hydrogen shift)
→ CCNC(C)OCC1[SH+][SiH]1[S-]: activation energy 221 ± 3 kJ/mol; ΔE = 43 ± 3 kJ/mol
→ CC[NH+]1[SiH]([S-])C1(C)OCCS: activation energy 224 ± 3 kJ/mol; ΔE = 38 ± 3 kJ/mol
→ C=C(S)[Si@@H](S)[C@@](C)(O)NCC: activation energy 291 ± 3 kJ/mol; ΔE = 16 ± 3 kJ/mol

C1=CCC=C1.FCCCl
→ FC[C@H](Cl)[C@H]1C=CCC1: activation energy 212 ± 3 kJ/mol; ΔE = -88 ± 3 kJ/mol  (addition)
→ FC[C@H](Cl)[C@@H]1C=CCC1: activation energy 213 ± 3 kJ/mol; ΔE = -88 ± 3 kJ/mol  (addition)
→ F[C@H](CCl)[C@@H]1C=CCC1: activation energy 232 ± 3 kJ/mol; ΔE = -94 ± 3 kJ/mol  (addition)
→ F[C@H](CCl)[C@H]1C=CCC1: activation energy 237 ± 9 kJ/mol; ΔE = -94 ± 3 kJ/mol  (addition)
→ FCC(Cl)C1CC=CC1: activation energy 359 ± 3 kJ/mol; ΔE = -88 ± 3 kJ/mol  (addition)

CCl.FB(F)F
→ CF.FB(F)Cl: activation energy 267 ± 2 kJ/mol; ΔE = 94 ± 2 kJ/mol
→ F.FB(F)CCl: activation energy 269 ± 2 kJ/mol; ΔE = 142 ± 2 kJ/mol
→ FBF.FCCl: activation energy 428 ± 2 kJ/mol; ΔE = 222 ± 2 kJ/mol

CC(=O)O.CS(=O)(=O)CCl
→ C=S(=O)(CCl)OC(C)(O)O: activation energy 221 ± 3 kJ/mol; ΔE = 212 ± 3 kJ/mol  (addition)
→ CC(O)(O)C(Cl)S(C)(=O)=O: activation energy 294 ± 3 kJ/mol; ΔE = 12 ± 3 kJ/mol  (addition)
→ CC(O)(O)CS(=O)(=O)CCl: activation energy 313 ± 3 kJ/mol; ΔE = 15 ± 3 kJ/mol  (addition)
→ C.CC(=O)OS(=O)(=O)CCl: activation energy 399 ± 3 kJ/mol; ΔE = 19 ± 3 kJ/mol

CC([NH3+])S
→ CC=[NH2+].S: activation energy 148 ± 1 kJ/mol; ΔE = 30 ± 1 kJ/mol  (loss of hydrogen sulfide)